Loss of hydrogen chloride: 15 computed examples (gas phase, no zero-point energy; closed-shell steps only; from a machine-learned potential)

(barrier; kJ/mol)
CC/C(C)=C(\OC)C(C)(N)Cl>>C=C(N)/C(OC)=C(\C)CC.Cl  76 ± 3
COC1(Cl)C/C1=C/O>>COC1=C(C=O)C1.Cl  105 ± 2
ClC#CN(Cl)C1=C2CC21>>Cl.ClC#CN=C1C2=C1C2  128 ± 9
NC1=N/C(=C2\CN2)C(Cl)C1=O>>Cl.NC1=NC(C2=NC2)=CC1=O  141 ± 3
N/N=C1/CCPC(Cl)O1>>Cl.N/N=C1/CCP=CO1  164 ± 3
NCC(C=O)/C=C/CCl>>C=C/C=C(\C=O)CN.Cl  242 ± 3
O=CC(Cl)/C=C/CCl>>C=C/C=C(/Cl)C=O.Cl  252 ± 2
O=CC(Cl)/C=C/CCl>>Cl.O=C/C=C\C=C/Cl  258 ± 2
O=C(Br)CCCl>>C=CC(=O)Br.Cl  258 ± 2
OC(Cl)C1=NCC=CO1>>Cl.O/C=C1\N=CC=CO1  260 ± 9
O=CC(Cl)/C=C/C(F)F>>Cl.O=C/C=C/C=C(F)F  277 ± 3
COCOCCl>>C1COCO1.Cl  277 ± 2
CCCOCOCCCl>>C=COCOCCC.Cl  278 ± 3
O=CC(Cl)/C=C/CO>>Cl.O=C=C/C=C/CO  289 ± 9
CN1C=C(Cl)CCCC1>>CN1C=C=CCCC1.Cl  325 ± 3